Computed reactions and their energies (electronic energies, gas phase; reactants and products apart; closed-shell steps only; from a machine-learned potential, ±3 kJ/mol)

C=CNC(=O)O.N=NC1CC1=S
1. NN(C/C=N\C(=O)O)C1CC1=S; ΔE -18 kJ/mol  (addition)

C/N=C(\C)C=O.S=NN1C=C1
1. C=NC(C)(C=O)SNN1C=C1; ΔE -93 kJ/mol  (addition)
2. C=C(C=O)N(C)SNN1C=C1; ΔE -80 kJ/mol  (addition)

CC(O)N=C=O.O/N=C(\F)Cl
1. CC(O)NC(=O)O/N=C(\F)Cl; ΔE -81 kJ/mol  (addition)
2. C[C@H](O)NC(=O)[C@@](F)(Cl)N=O; ΔE -9 kJ/mol  (addition)
3. C[C@H](O)NC(=O)[C@](F)(Cl)N=O; ΔE -7 kJ/mol  (addition)
4. C[C@H](N=C=O)O[C@@](F)(Cl)NO; ΔE -70 kJ/mol  (addition)
5. C[C@H](N=C=O)O[C@](F)(Cl)NO; ΔE -70 kJ/mol  (addition)
6. C[C@H](O)/N=C(/O)[C@](F)(Cl)N=O; ΔE +72 kJ/mol  (addition)
7. C/C(O)=N/C(=O)C(F)(Cl)NO; ΔE -91 kJ/mol  (addition)
8. C[C@H](O)/N=C(/O)[C@@](F)(Cl)N=O; ΔE +73 kJ/mol  (addition)

C=C(F)CC(C)BCC
1. CC[C@]1(F)CB[C@@H](C)C1; ΔE -80 kJ/mol
2. C=CCC(C)B(F)CC; ΔE -208 kJ/mol
3. C#CCC(C)BCC.F; ΔE +118 kJ/mol  (loss of hydrogen fluoride)
4. C=C=CC(C)BCC.F; ΔE +108 kJ/mol  (loss of hydrogen fluoride)
5. C[C@H]1B[C@H](C)CC(F)C1; ΔE -73 kJ/mol

C=C=C=C(N)Br.CC(F)CC=O
1. C=C=CC(=N)Br.CC(F)/C=C\O; ΔE -39 kJ/mol
2. C[C@H](F)C[C@@H]1CC#C[C@](N)(Br)O1; ΔE +24 kJ/mol  ([4+2] cycloaddition)
3. C#C/C(=C(/N)Br)[C@H](O)C[C@H](C)F; ΔE -114 kJ/mol  (addition)
4. C=C/C(O/C=C\C(C)F)=C(/N)Br; ΔE -114 kJ/mol  (addition)
5. C[C@H](F)C[C@H]1OCC#C[C@]1(N)Br; ΔE +60 kJ/mol  ([4+2] cycloaddition)
6. C[C@H](F)CC(=O)CC#C[C@@H](N)Br; ΔE -134 kJ/mol  (addition)

C=C[C@]1(C)C[C@@H]1NC
1. C/C=C(/C)C/C=N\C; ΔE -42 kJ/mol
2. C/C=C(C)\C=C/NC; ΔE -54 kJ/mol

CC1CCPC1.CC1SPN1C
1. C/C=N/C.CC1CC[PH](=[PH]=S)C1; ΔE +3 kJ/mol
2. CC1CC[PH]2(C1)PN(C)C(C)S2; ΔE -23 kJ/mol

CC(O)C/C(CO)=N/C#CO
1. CC(O)CC1=N/C(=C\O)OC1; ΔE -178 kJ/mol
2. C/C=C/C(CO)=N/C#CO.O; ΔE +55 kJ/mol  (loss of water)
3. C[C@H](O)C[C@@]1(N=C=CO)CO1; ΔE -2 kJ/mol
4. C=C(CC(C)O)N=C=C(O)O; ΔE -51 kJ/mol  ([1,5] shift of a group)
5. C[C@H](O)C[C@@H]1COC(O)=C=N1; ΔE +7 kJ/mol
6. C/C(CO)=N/C#CO.CC=O; ΔE +69 kJ/mol  (loss of acetaldehyde)

CC1=C=NN=CO1
1. C#N.CC(=O)C#N; ΔE -257 kJ/mol  (retro-[4+2] cycloaddition)
2. CC#C/N=N\C=O; ΔE -20 kJ/mol  (ring opening)

CO/C=N/OC.SC1=NOCC1
1. CONC(OC)N1OCC=C1S; ΔE +28 kJ/mol  (addition)
2. CO[C@H](N=O)N1OCC[C@]1(C)S; ΔE +24 kJ/mol

CSC[C@H]1NC(=O)N(C)[C@@H]1C
1. CSC[C@H]1N=C(O)N(C)[C@@H]1C; ΔE +69 kJ/mol  ([1,3] hydrogen shift)

BrC#CC1NO1.CP1OC1(O)S
1. CP1(=O)OC1(O)S.N=CC#CBr; ΔE -327 kJ/mol